Isomers, calculated energies in kJ/mol (gas phase, electronic energies; best shapes found; machine-learned potential)

CCC(=O)C(C)=S  0
CCC(=S)C(C)=O  1 ± 2
CC[C@]12O[C@@]1(C)S2  205 ± 2

O=CCSO  0
CC1OS1=O  39 ± 1
C=COSO  76 ± 1

N[C@](O)(Cl)C1=C[C@@H](O)CC1  0
N[C@](O)(Cl)[C@H]1CC[C@@H]2O[C@H]12  39 ± 3
C=C(CCC=O)C(N)(O)Cl  40 ± 3

C=CC=C=CC(C)F  0
C=C(F)C=C=CCC  2 ± 2
C=C/C=C1\CC1(C)F  26 ± 2
C/C=C\C1=CC1(C)F  47 ± 2

CCC1(C)C(=O)CCN=C1F  0
C=C(CC)C(=C)O/C(F)=N/C  147 ± 3
C=N[C@]1(F)OC(=C)[C@@]1(C)CC  148 ± 3
C=C(CC)C(=C)O/C(F)=N\C  155 ± 3

CC(=O)C1(Br)CCN(C)C1=O  0
C=CN(C)C(=O)C(Br)C(C)=O  95 ± 3
C=CN(C)C(=O)/C(Br)=C(/C)O  107 ± 3
C=CN(C)/C(O)=C(\Br)C(C)=O  127 ± 3
C/N=C\CC(C)(O)C(Br)=C=O  229 ± 3

C=C1OCC(N)=C(CS)C1Br  0
C=C1OC[C@H](N)[C@]2(CS2)[C@H]1Br  26 ± 3
C[C@]12OCC(N)=C(CS1)[C@H]2Br  40 ± 3

C=NP1CCCC1=N  0
C=CP1NCNC1=C  34 ± 2
C=NP1C(=N)CC1C  63 ± 2
C=CP(N=C)C(=C)N  83 ± 2

CCN1CC(C)C1=N  0
CCNCC(C)=C=N  69 ± 2
CCN1CC1(C)C=N  72 ± 2
CCNCC1(C)C=N1  130 ± 2

CCC#CC1=CC(=O)CC1  0
CCC#CC1=CC(O)=CC1  54 ± 2
O=C1CCC(=C=C2CC2)C1  115 ± 2